Lowest calculated barriers found (electronic energies, gas phase; products apart; closed-shell steps only; machine-learned potential, ±2 kJ/mol)

**N#CCc1ccc(CCO)s1**

| product | reaction energy (kJ/mol) | barrier (kJ/mol) |
|---|---|---|
| C=C1CC=C(CC#N)S1.C=O | 157 | 224 |
| N#CCC1=CCC2(CCO2)S1 | 103 | 321 |
| N#CC[C@H]1C=C[C@@]2(C[C@@H]2O)S1 | 117 | 365 |
| C=O.Cc1ccc(CC#N)s1 | 81 | 393 |

* * *

**C=CNC(=C)C**

| product | reaction energy (kJ/mol) | barrier (kJ/mol) |
|---|---|---|
| C=C(C)/N=C/C | -13 | 269 |
| C[C-]1CCC=[NH+]1 | 85 | 277 |
| C=C=C.CC=N | 142 | 313 |
| CC1=NCCC1 | -86 | 319 |
| CC1CCC=N1 | -74 | 326 |